Isomers, calculated energies in kcal/mol (gas phase, electronic energies; best shapes found)

CCC1=C2CC(C[SiH2]2)N=C1C  0
C=C1NC2C[SiH2]C(=C1CC)C2  2 ± 1
CCC1=C(C)N=CCC12C[SiH2]2  6 ± 1
CCC1=C(C)NC2C[SiH]=C1C2  34 ± 2

C[C@H]1CC(=N)[C@](F)(Cl)CN1  0
CC[C@H]1NC[C@](F)(Cl)C1=N  7 ± 1
CC[C@H]1NC[C@@](F)(Cl)C1=N  7 ± 1
C/C=C/C(=N)C(F)(Cl)CN  14 ± 1